Loss of ethanol, calculated (gas phase, electronic energies; products apart; closed-shell steps only; from a machine-learned potential, ±0.03 eV)

barrier, reaction energy in eV
CCONCN → CCO.N=CN: 2.73, -1.29
C=C(C)/C(=N/C)N(O)C(C)O → C=N/C(=N/O)C(=C)C.CCO: 2.73, 0.69
CCO[C@]1(S)OCO[C@@H](N)O1 → CCO.NC1OCOC(=S)O1: 1.70, 0.52
CCOC(N)(CC)OC → CCC(=N)OC.CCO: 1.99, 0.35
CCOC(=O)CP → CCO.O=C1CP1: 2.75, 2.17